Easiest reactions found, calculated (gas phase, electronic energies; reactants and products apart; closed-shell steps only; from a machine-learned potential)

{
  "reactant": "O=C1CONCO1",
  "reactions_kcal_mol": [
    {
      "product": "C=NOCC(=O)O",
      "reaction_energy": -4.5,
      "barrier": 40.4,
      "error": 0.5
    },
    {
      "product": "O=C1C[NH+]([O-])CO1",
      "reaction_energy": 15.3,
      "barrier": 59.0,
      "error": 2.1,
      "type": "[1,2] shift of a group"
    },
    {
      "product": "NCOC(=O)C=O",
      "reaction_energy": -34.3,
      "barrier": 65.4,
      "error": 0.5
    },
    {
      "product": "OC1=CONCO1",
      "reaction_energy": 20.5,
      "barrier": 72.6,
      "error": 0.5,
      "type": "[1,3] hydrogen shift"
    },
    {
      "product": "NC1OCC(=O)O1",
      "reaction_energy": -45.8,
      "barrier": 75.3,
      "error": 0.6
    }
  ]
}

{
  "reactant": "CN1OC1(N=O)N=O",
  "reactions_kcal_mol": [
    {
      "product": "CN1O/C1=N/ON=O",
      "reaction_energy": -11.5,
      "barrier": 16.2,
      "error": 2.1,
      "type": "[1,3] shift of a group"
    },
    {
      "product": "CN([O-])C(N=O)=[N+]=O",
      "reaction_energy": -12.6,
      "barrier": 26.2,
      "error": 2.1,
      "type": "ring opening"
    },
    {
      "product": "CN1OC12ON2N=O",
      "reaction_energy": -2.9,
      "barrier": 35.7,
      "error": 0.8
    },
    {
      "product": "C=NC(O)(N=O)N=O",
      "reaction_energy": -52.1,
      "barrier": 46.0,
      "error": 2.1
    }
  ]
}

{
  "reactant": "CCC/C(C)=C/OCC(C)N",
  "reactions_kcal_mol": [
    {
      "product": "CCC/C(C)=C/O[CH-]C(C)[NH3+]",
      "reaction_energy": 68.0,
      "barrier": 72.3,
      "error": 0.8,
      "type": "[1,3] hydrogen shift"
    }
  ]
}

{
  "reactant": "C/C=C(\\F)C=O.NC1=CC=NC1",
  "reactions_kcal_mol": [
    {
      "product": "C[C@H]1[C@@]2(N)C=CN(C2)[C@]1(F)C=O",
      "reaction_energy": -3.5,
      "barrier": 27.0,
      "error": 0.8,
      "type": "[4+2] cycloaddition"
    },
    {
      "product": "CC[C@@](F)(C=O)[C@@H]1C=C(N)C=N1",
      "reaction_energy": -21.7,
      "barrier": 28.9,
      "error": 0.9,
      "type": "addition"
    },
    {
      "product": "C[C@@H]([C@@H]1C=C(N)C=N1)[C@@H](F)C=O",
      "reaction_energy": -18.8,
      "barrier": 33.1,
      "error": 0.8,
      "type": "addition"
    }
  ]
}

{
  "reactant": "C=CC1P(N)C1(C)C",
  "reactions_kcal_mol": [
    {
      "product": "C/C=C/C(C)(C)P=N",
      "reaction_energy": 1.9,
      "barrier": 39.1,
      "error": 0.6
    },
    {
      "product": "C=C(C)P(N)/C=C\\C",
      "reaction_energy": -0.5,
      "barrier": 43.3,
      "error": 0.6
    },
    {
      "product": "C=CC(PN)C(=C)C",
      "reaction_energy": 3.0,
      "barrier": 48.6,
      "error": 0.6
    },
    {
      "product": "C=CCC(C)(C)P=N",
      "reaction_energy": 5.3,
      "barrier": 54.6,
      "error": 2.1
    }
  ]
}

{
  "reactant": "C=C=C1OC1(OC)C(C)=S",
  "reactions_kcal_mol": [
    {
      "product": "C=C1SC(C)=C(OC)C1=O",
      "reaction_energy": -70.8,
      "barrier": 26.1,
      "error": 2.2,
      "type": "[3,3] sigmatropic shift"
    }
  ]
}

{
  "reactant": "CCOC(C)(CS)ON",
  "reactions_kcal_mol": [
    {
      "product": "CCOC(C)=O.NCS",
      "reaction_energy": -39.6,
      "barrier": 59.9,
      "error": 2.1
    },
    {
      "product": "CCO/C(C)=C/S.NO",
      "reaction_energy": 20.2,
      "barrier": 66.3,
      "error": 0.6
    },
    {
      "product": "C=C(CS)OCC.NO",
      "reaction_energy": 21.4,
      "barrier": 66.7,
      "error": 0.6
    },
    {
      "product": "CCO/C(C)=C\\S.NO",
      "reaction_energy": 22.2,
      "barrier": 74.0,
      "error": 0.6
    }
  ]
}

{
  "reactant": "O=C(P)C1=CC1.O=C1NCOS1",
  "reactions_kcal_mol": [
    {
      "product": "OC(P)(OC1=NCOS1)C1=CC1",
      "reaction_energy": 5.3,
      "barrier": 17.9,
      "error": 0.8,
      "type": "addition"
    },
    {
      "product": "O=C(P)C1=CC1.OC1=NCOS1",
      "reaction_energy": 9.7,
      "barrier": 28.1,
      "error": 0.9,
      "type": "hydrogen shift, carried by another molecule"
    },
    {
      "product": "O=C1SOCN1C(=O)C1=CC1.P",
      "reaction_energy": -8.0,
      "barrier": 56.6,
      "error": 0.8
    }
  ]
}

{
  "reactant": "C[C@@H](O)[Si@@H](O)Cl",
  "reactions_kcal_mol": [
    {
      "product": "C[C@H]1O[Si@@H]1O.Cl",
      "reaction_energy": 40.1,
      "barrier": 44.1,
      "error": 0.4,
      "type": "loss of hydrogen chloride"
    },
    {
      "product": "C[C@H]1O[Si@H]1Cl.O",
      "reaction_energy": 41.8,
      "barrier": 53.6,
      "error": 0.5,
      "type": "loss of water"
    },
    {
      "product": "C[C@H]1O[Si@]1(O)Cl.[H][H]",
      "reaction_energy": 21.0,
      "barrier": 59.0,
      "error": 0.4,
      "type": "loss of hydrogen"
    },
    {
      "product": "CC(O)[Si](=O)Cl.[H][H]",
      "reaction_energy": 47.9,
      "barrier": 66.2,
      "error": 0.4,
      "type": "loss of hydrogen"
    },
    {
      "product": "C=C[SiH](O)Cl.O",
      "reaction_energy": 10.2,
      "barrier": 67.1,
      "error": 0.4,
      "type": "loss of water"
    },
    {
      "product": "C/C=[Si](\\O)Cl.O",
      "reaction_energy": 37.4,
      "barrier": 73.3,
      "error": 0.4,
      "type": "loss of water"
    },
    {
      "product": "CC(=O)[SiH](O)Cl.[H][H]",
      "reaction_energy": 24.3,
      "barrier": 89.7,
      "error": 0.4,
      "type": "loss of hydrogen"
    }
  ]
}

{
  "reactant": "C=C=C(C)CC",
  "reactions_kcal_mol": [
    {
      "product": "C=C.CC#CC",
      "reaction_energy": 24.3,
      "barrier": 57.2,
      "error": 0.3,
      "type": "loss of ethylene"
    },
    {
      "product": "C=CC1(C)CC1",
      "reaction_energy": -4.3,
      "barrier": 59.4,
      "error": 2.0
    },
    {
      "product": "CC1=C(C)CC1",
      "reaction_energy": -7.5,
      "barrier": 96.7,
      "error": 0.3
    }
  ]
}

{
  "reactant": "C=C(Br)CSP.C=CC1=NC1C",
  "reactions_kcal_mol": [
    {
      "product": "C[C@@H]1C2=CC[C@](Br)(CSP)CN21",
      "reaction_energy": -27.0,
      "barrier": 26.2,
      "error": 0.9,
      "type": "[4+2] cycloaddition"
    },
    {
      "product": "C=C[C@@]1(C/C(Br)=C/SP)N[C@H]1C",
      "reaction_energy": -28.8,
      "barrier": 27.7,
      "error": 0.8,
      "type": "addition"
    },
    {
      "product": "C[C@@H](C/C(Br)=C\\SP)C1=N[C@@H]1C",
      "reaction_energy": -24.5,
      "barrier": 32.9,
      "error": 0.9,
      "type": "addition"
    },
    {
      "product": "C=CC1=C(C)N1C(C)(Br)CSP",
      "reaction_energy": -0.8,
      "barrier": 41.5,
      "error": 0.8,
      "type": "addition"
    }
  ]
}

{
  "reactant": "C=C1COCC1(C)Cl",
  "reactions_kcal_mol": [
    {
      "product": "CC1=C(CCl)COC1",
      "reaction_energy": -1.5,
      "barrier": 47.5,
      "error": 0.6,
      "type": "[1,3] shift of a group"
    },
    {
      "product": "C=C1COCC1=C.Cl",
      "reaction_energy": 19.2,
      "barrier": 49.0,
      "error": 0.6,
      "type": "loss of hydrogen chloride"
    },
    {
      "product": "C=C1COC=C1C.Cl",
      "reaction_energy": 9.1,
      "barrier": 50.0,
      "error": 0.6,
      "type": "loss of hydrogen chloride"
    },
    {
      "product": "C[C@@]12COC[C@]1(Cl)C2",
      "reaction_energy": 8.9,
      "barrier": 57.5,
      "error": 2.1
    },
    {
      "product": "C=C1CO[C@@H](Cl)[C@H]1C",
      "reaction_energy": -4.1,
      "barrier": 59.0,
      "error": 0.6
    },
    {
      "product": "C=C(C)C(C)(Cl)C=O",
      "reaction_energy": -3.0,
      "barrier": 73.1,
      "error": 2.1
    },
    {
      "product": "CC1=C(C)C(Cl)OC1",
      "reaction_energy": -10.2,
      "barrier": 83.5,
      "error": 2.1
    }
  ]
}